Ring closure (ring of 6): 9 computed examples (gas phase, electronic energies; closed-shell steps only; ±0.6 kcal/mol)

(reaction energy, barrier; kcal/mol)
- C#C/C=C(\C=C)C(C)(N)Cl → CC(N)(Cl)C1=CCC=C=C1: 8.3, 36.1
- C=CC1=C(C)C(=C)C1O → CC1=C2CCC=C1C2O: 74.9, 76.8
- C#CCC(Cl)C[O-] → ClC1C[C-]=COC1: 1.9, 16.5
- C=C/C(C)=C\C(F)=C=O → CC1=CCC(=O)C(F)=C1: -40.0, 8.1
- C=C/C(=N\C(F)=C(\C)Cl)NN → CC1(Cl)CC=C(NN)N=C1F: -19.9, 31.1
- [O-]CC(Cl)c1ccco1 → Cl[C@H]1CO[C@H]2[CH-]C=C1O2: 34.4, 47.4
- C=C/C=N\C(=C\CC)CF → CCC1CC=CN=C1CF: -19.9, 28.6
- [O-]CC(Cl)c1cccs1 → Cl[C@H]1CO[C@@H]2[CH-]C=C1S2: 40.9, 58.9
- C=CCC(Cl)C[O-] → ClC1C[CH-]COC1: 15.7, 18.2